Loss of hydrogen bromide: 12 computed examples (gas phase, electronic energies; products apart; closed-shell steps only; machine-learned potential, ±0.03 eV)

reaction energy in eV
C/N=C(\Br)CN → Br.C/N=C1/CN1: +1.94
C[C@@]1(O)C[C@H](Br)C1 → Br.CC1(O)C=CC1: +1.16
C#CS/C=C(/C)Br → Br.C#CSC=C=C: +1.53
C#CC(C)(CO)N(N)Br → Br.C#CC(C)(CO)N=N: -0.09
C/C=C(\Br)C(C=O)CC → Br.CC=C=C(C=O)CC: +1.10
O/C(Br)=C1\C=NC1 → Br.O=C=C1C=NC1: +0.53
O=C(F)OC(Br)=C=CS → Br.O=C(F)OC#CC=S: +1.16
C/C=C(/CC)C1(Br)CC1 → Br.C/C=C(/CC)C1=CC1: +1.73
C=CC(C)(CC)O/C=N/OBr → Br.C=CC(C)(CC)OC#[N+][O-]: +0.35
C/C=C(/CC)C1(Br)CC1 → Br.C=CC(CC)=C1CC1: +1.17
CC(F)(Br)C(N)N → Br.C=C(F)C(N)N: +1.05
CC(F)(Br)C(N)N → Br.CC(F)=C(N)N: +0.79